Computed reactions, easiest found (gas phase, electronic energies; reactants and products apart; closed-shell steps only; from a machine-learned potential)

**C/C=N/C1(C)CN=CC(=O)N1**
→ C/C=N/C1(C)CN=CC(O)=N1: reaction energy 45 ± 3 kJ/mol   barrier 201 ± 3 kJ/mol
→ C/C1=N/C(C)OC(=N)/C=N\C1: reaction energy 104 ± 3 kJ/mol   barrier 223 ± 3 kJ/mol
→ C=C(C/N=C\C(=N)O)/N=C/C: reaction energy 126 ± 3 kJ/mol   barrier 283 ± 3 kJ/mol
→ C=N\C=C([O-])/[NH+]=C(C)\N=C\C: reaction energy 238 ± 3 kJ/mol   barrier 287 ± 3 kJ/mol
→ C.C/C=N/C1=NC(=O)C=NC1: reaction energy 89 ± 3 kJ/mol   barrier 419 ± 3 kJ/mol
→ C/C=N/C(C)=N/C(=O)/C=N\C: reaction energy 110 ± 3 kJ/mol   barrier 491 ± 3 kJ/mol
**C=C(CC)C(=O)C(C)Cl**
→ C=CC(=O)C(=C)CC.Cl: reaction energy 77 ± 3 kJ/mol   barrier 253 ± 3 kJ/mol
→ C=C(CC)/C(O)=C(/C)Cl: reaction energy 51 ± 3 kJ/mol   barrier 288 ± 3 kJ/mol
→ C=C.C=C=C(O)C(C)Cl: reaction energy 223 ± 3 kJ/mol   barrier 307 ± 3 kJ/mol
→ CC(Cl)C(=O)C1(C)CC1: reaction energy 20 ± 3 kJ/mol   barrier 323 ± 9 kJ/mol
→ C=C(C=O)CC.C=CCl: reaction energy 120 ± 3 kJ/mol   barrier 374 ± 3 kJ/mol
**C/C=C(\Br)C=O.ClC1=N[C@@H]2N[C@H]12**
→ C=C[C@@](Br)(C=O)[C@@]1(Cl)N[C@@H]2N[C@@H]21: reaction energy -109 ± 4 kJ/mol   barrier 118 ± 4 kJ/mol
→ C[C@H]([C@@H](Br)C=O)N1C(Cl)=C2N[C@H]21: reaction energy 139 ± 4 kJ/mol   barrier 330 ± 4 kJ/mol
**C=C(C)C(O)(Br)/C=N/C**
→ Br.C=C(C)C(=O)/C=N/C: reaction energy 51 ± 3 kJ/mol   barrier 137 ± 3 kJ/mol
→ CC1=C(O)C(Br)N(C)C1: reaction energy -55 ± 3 kJ/mol   barrier 165 ± 3 kJ/mol